Calculated start, saddle point and product (electronic energies, gas phase; ±0.6 kcal/mol)

C=C(C)/C=N/OC(C)=O → C=C(C)C#N.CC(=O)O (loss of acetic acid)

18
reactant, positions in Å
C 2.07 -2.93 -1.46
C 0.91 -1.99 -1.55
O 0.08 -1.96 -2.41
O 0.95 -1.13 -0.47
N -0.02 -0.11 -0.57
C -0.07 0.51 0.55
C -0.96 1.67 0.72
C -1.48 1.87 2.11
C -1.26 2.47 -0.31
H 1.94 -3.73 -2.18
H 2.17 -3.32 -0.45
H 2.98 -2.38 -1.70
H 0.54 0.18 1.39
H -0.67 1.97 2.82
H -2.08 1.02 2.42
H -2.10 2.77 2.17
H -1.92 3.31 -0.18
H -0.85 2.28 -1.30

18
transition state, 35.5 kcal/mol above the reactant
C 2.09 -3.04 -0.68
C 1.33 -1.76 -0.56
O 0.13 -1.81 -0.14
O 1.92 -0.69 -0.90
N 1.03 0.95 -0.59
C -0.09 0.69 -0.15
C -1.09 1.73 0.20
C -1.60 1.66 1.60
C -1.50 2.61 -0.72
H 1.62 -3.66 -1.44
H 2.04 -3.57 0.27
H 3.12 -2.84 -0.95
H -0.22 -0.58 -0.05
H -0.80 1.80 2.32
H -2.04 0.67 1.80
H -2.36 2.42 1.77
H -2.27 3.33 -0.47
H -1.09 2.61 -1.72

18
product, -42.2 kcal/mol relative to the reactant
C 2.91 -3.58 -1.07
C 2.20 -2.27 -0.89
O 0.96 -2.45 -0.42
O 2.68 -1.19 -1.11
N -0.53 -0.02 0.04
C -1.06 1.00 0.21
C -1.73 2.25 0.46
C -2.24 2.46 1.85
C -1.85 3.12 -0.55
H 2.29 -4.27 -1.63
H 3.10 -4.03 -0.10
H 3.85 -3.41 -1.59
H 0.54 -1.57 -0.30
H -1.42 2.43 2.57
H -2.94 1.68 2.12
H -2.73 3.42 1.93
H -2.35 4.06 -0.39
H -1.46 2.90 -1.53

Bond lengths, start to saddle to product (Å; atoms in order): O4-N5 1.42, 1.89, 3.61; C6-H13 1.09, 1.28, 3.07; O3-H13 4.39, 1.29, 0.98


C=NOC(=O)CCl → C#N.O=C(O)CCl (loss of hydrogen cyanide)

11
reactant, positions in Å
C -1.82 -0.74 -0.14
C -0.50 -0.31 -0.75
O -0.30 -0.36 -1.92
O 0.35 0.16 0.19
N 1.57 0.64 -0.37
C 2.33 0.99 0.58
Cl -1.78 -1.16 1.58
H -2.16 -1.61 -0.70
H -2.53 0.07 -0.28
H 3.29 1.39 0.29
H 2.05 0.92 1.62

11
transition state, 33.7 kcal/mol above the reactant
C -1.70 -0.74 0.12
C -0.39 -0.16 -0.37
O 0.56 -0.94 -0.63
O -0.32 1.10 -0.48
N 1.37 1.80 0.01
C 2.16 0.87 0.01
Cl -1.56 -1.05 1.87
H -1.89 -1.68 -0.37
H -2.51 -0.03 -0.03
H 3.19 1.02 0.31
H 1.62 -0.19 -0.34

11
product, -39.2 kcal/mol relative to the reactant
C -2.08 -0.93 -0.02
C -0.80 -0.14 -0.11
O 0.26 -0.85 0.25
O -0.77 1.00 -0.50
N 2.65 0.78 0.04
C 3.42 1.62 -0.13
Cl -2.38 -1.50 1.64
H -2.02 -1.81 -0.66
H -2.91 -0.30 -0.31
H 4.12 2.40 -0.29
H 1.05 -0.28 0.18

Changing bonds at start, saddle and product (Å; atoms numbered as listed): O4-N5 1.42, 1.90, 3.47; C6-H11 1.08, 1.24, 3.05; O3-H11 4.44, 1.33, 0.98